[R]CC(=O)SC with hydroxyborane: computed barriers for 5 substituents R (gas phase, no zero-point energy; reactants and products apart; lowest routes found; ±3 kJ/mol)

R = methyl: BO.CCC(=O)SC → BOC(=O)CC.CS

R,barrier / kJ/mol,reaction energy / kJ/mol
trifluoromethoxy,192,31
dihydroxyboryl,188,12
methyl,180,23
H,183,25
chloromethyl,182,28